Calculated barriers (gas phase, electronic energies; relative to separate molecules; closed-shell steps only)

C[C@]1(N)OC(=S)[C@@H]1O
* CC(=[NH2+])C(O)C(=O)[S-], Ea = 6.6 ± 0.6 kcal/mol  (ring opening)

C/C=C(/C)N1C=CO1.O=C(Br)NON1OO1
* CCC(C)(N1C=CO1)N(ON1OO1)C(=O)Br, Ea = 19.6 ± 1.1 kcal/mol  (addition)
* C[C@@H]([C@@H](C)N(ON1OO1)C(=O)Br)N1C=CO1, Ea = 48.5 ± 1.1 kcal/mol  (addition)

CC1NC(=O)C(ON)=C(Cl)O1
* CC1N=C(O)C(ON)=C(Cl)O1, Ea = 47.7 ± 0.8 kcal/mol  ([1,3] hydrogen shift)
* CC1NC(O)=C=C(Cl)O1.N=O, Ea = 80.7 ± 0.8 kcal/mol
* CC(=N)O/C(Cl)=C(\C=O)ON, Ea = 81.6 ± 0.8 kcal/mol
* C.NOc1c(Cl)ocnc1=O, Ea = 103.6 ± 0.8 kcal/mol  (loss of methane)

CC(O)=C=C=C(C)O
* CC(=O)C=C=C(C)O, Ea = 49.7 ± 0.4 kcal/mol  ([1,3] hydrogen shift)
* CC(=O)/C=C/C(C)=O, Ea = 52.4 ± 0.5 kcal/mol
* C=C(O)C#CC(C)O, Ea = 62.1 ± 0.3 kcal/mol  ([1,5] hydrogen shift)
* C=C(O)C=C=C(C)O, Ea = 69.1 ± 0.3 kcal/mol  ([1,3] hydrogen shift)
* C=C=C=C=C(C)O.O, Ea = 82.8 ± 0.3 kcal/mol  (loss of water)
* C.CC(O)=C=C=C=O, Ea = 93.7 ± 0.3 kcal/mol  (loss of methane)